Calculated reactions, lowest barriers found (gas phase, electronic energies; relative to the pair in contact; products in contact; closed-shell steps only; from a machine-learned potential)

# CC(C)(C)C1=CC(=O)OC1=O.[F-]
1. CC(C)(C)C1=C([O-])OC(=O)C1F; ΔE = -2 ± 1 kcal/mol; activation energy 5 ± 1 kcal/mol  (addition)

# C=CCC1=CC(=O)OC1=O.[O-]O
1. CC(CC1=CC(=O)OC1=O)O[O-]; ΔE = -20 ± 1 kcal/mol; activation energy 9 ± 1 kcal/mol  (addition)
2. O=C1OC([O-])=C[C@@]12C[C@H]2COO; ΔE = -14 ± 1 kcal/mol; activation energy 20 ± 1 kcal/mol

# COC(=O)C1=CC(=O)OC1=O.[OH-]
1. CO/C([O-])=C1/C(=O)OC(=O)C1O; ΔE = -63 ± 2 kcal/mol; activation energy 3 ± 2 kcal/mol  (addition)

# O=C1C=C(c2ccccc2)C(=O)O1.[OH-]
1. O.O=C1OC([O-])=C=C1c1ccccc1; ΔE = -7 ± 1 kcal/mol; activation energy 1 ± 1 kcal/mol  (hydrogen transfer between molecules)
2. O=C1OC([O-])=C(c2ccccc2)C1O; ΔE = -28 ± 1 kcal/mol; activation energy 6 ± 1 kcal/mol  (addition)

# C#CCC1=CC(=O)OC1=O.C[S-]
1. [CH-]=C(CC1=CC(=O)OC1=O)SC; ΔE = 7 ± 1 kcal/mol; activation energy 13 ± 1 kcal/mol  (addition)

# C[O-].O=C1C=C(c2ccc(Cl)cc2)C(=O)O1
1. COC1C(=O)OC([O-])=C1c1ccc(Cl)cc1; ΔE = -29 ± 1 kcal/mol; activation energy 5 ± 1 kcal/mol  (addition)
2. CO.O=C1C=C(c2[c-]cc(Cl)cc2)C(=O)O1; ΔE = 6 ± 1 kcal/mol; activation energy 7 ± 1 kcal/mol  (hydrogen transfer between molecules)

# C=[O+]C.O=C1C=C(OC(F)(F)F)C(=O)O1
1. C=O.COC(=O)/C(C=C=O)=[O+]\C(F)(F)F; ΔE = 12 ± 1 kcal/mol; activation energy 60 ± 1 kcal/mol

# C=[O+]C.O=C1C=C(O)C(=O)O1
1. C=O.COC1=CC(=[OH+])C(=O)O1; ΔE = 1 ± 1 kcal/mol; activation energy 53 ± 1 kcal/mol  (substitution at carbon)
2. C=O.COC(=O)C(=[OH+])C=C=O; ΔE = -2 ± 1 kcal/mol; activation energy 56 ± 1 kcal/mol

# CC1=CC(=O)OC1=O.O=N[O-]
1. CC1(ON=O)C=C([O-])OC1=O; ΔE = 9 ± 1 kcal/mol; activation energy 12 ± 1 kcal/mol  (addition)
2. CC1=C([O-])OC(=O)C1ON=O; ΔE = 11 ± 1 kcal/mol; activation energy 15 ± 1 kcal/mol  (addition)
3. C=C1C=C([O-])OC1=O.O=NO; ΔE = 10 ± 1 kcal/mol; activation energy 15 ± 1 kcal/mol  (hydrogen transfer between molecules)
4. C[C@@]1(N=O)C(=O)OC(=O)[C@@H]1[O-]; ΔE = 14 ± 1 kcal/mol; activation energy 24 ± 1 kcal/mol

# C[Si](C)(C)C1=CC(=O)OC1=O.O=N[O-]
1. C[Si-](C)(C)=C1C(=O)OC(=O)C1ON=O; ΔE = 2 ± 1 kcal/mol; activation energy 7 ± 1 kcal/mol  (addition)

# O=C1C=C(C(F)(F)F)C(=O)O1.O=N[O-]
1. O=NOC1C(=O)OC([O-])=C1C(F)(F)F; ΔE = -6 ± 1 kcal/mol; activation energy 1 ± 1 kcal/mol  (addition)

# O=C1C=CC(=O)O1.O=[N+]=O
1. O=C=C=CC#[O+].O=[N+]([O-])O; ΔE = 59 ± 1 kcal/mol; activation energy 75 ± 1 kcal/mol